Calculated reactions, lowest barriers found (electronic energies, gas phase; relative to separate molecules; products apart, ions in contact; machine-learned potential)

# C=N/C(C)=C(C)/C(F)=C/ON
1. CC1=NCC1(C)/C(F)=C/ON; activation energy 34.3 ± 0.8 kcal/mol   ΔE = -0.6 ± 0.8 kcal/mol  (ring closure (ring of 4))
2. CC1=NCCC1/C(F)=C/ON; activation energy 74.8 ± 0.8 kcal/mol   ΔE = -22.6 ± 0.8 kcal/mol

# COC1=C=NC#CC1=O
1. COC#CN=C=C=C=O; activation energy 5.4 ± 2.1 kcal/mol   ΔE = -59.1 ± 2.2 kcal/mol  (ring opening)

# C=C=C(O)[SiH3]
1. C=CC(O)=[SiH2]; activation energy 50.1 ± 0.4 kcal/mol   ΔE = +5.0 ± 0.3 kcal/mol  ([1,3] hydrogen shift)
2. OC#CC[SiH3]; activation energy 51.9 ± 0.4 kcal/mol   ΔE = +6.8 ± 0.3 kcal/mol  ([1,3] shift of a group)
3. CC([SiH3])=C=O; activation energy 63.0 ± 0.4 kcal/mol   ΔE = -29.8 ± 0.3 kcal/mol
4. C=C=C1O[SiH2]1.[H][H]; activation energy 68.2 ± 0.4 kcal/mol   ΔE = +30.6 ± 0.3 kcal/mol  (loss of hydrogen)
5. C#CC(O)=[SiH2].[H][H]; activation energy 73.2 ± 0.4 kcal/mol   ΔE = +57.0 ± 0.4 kcal/mol  (loss of hydrogen)
6. OCC#C[SiH3]; activation energy 73.6 ± 0.4 kcal/mol   ΔE = -5.1 ± 0.3 kcal/mol  ([1,3] shift of a group)
7. C#CC(=O)[SiH3].[H][H]; activation energy 78.7 ± 0.4 kcal/mol   ΔE = +34.4 ± 0.4 kcal/mol  (loss of hydrogen)

# CC1=C=CC(=N)OC1
1. C#CC(=C)C.N=C=O; activation energy 28.2 ± 0.6 kcal/mol   ΔE = -18.2 ± 0.6 kcal/mol  (retro-[4+2] cycloaddition)
2. C=O.CC#CC=C=N; activation energy 45.1 ± 0.6 kcal/mol   ΔE = +18.2 ± 0.6 kcal/mol  (retro-[4+2] cycloaddition)

# C=C=CCCl.[CH2-][S+](C)C
1. C=CC(=C)C[S+](C)C.[Cl-]; activation energy 13.1 ± 0.7 kcal/mol   ΔE = -55.3 ± 0.6 kcal/mol

# C[C@H](OCCO)[C@H](N)Cl
1. CC(C=N)OCCO.Cl; activation energy 24.6 ± 0.7 kcal/mol   ΔE = +17.9 ± 0.6 kcal/mol  (loss of hydrogen chloride)
2. C[C@@H](Cl)[C@@H](N)OCCO; activation energy 49.2 ± 0.6 kcal/mol   ΔE = +1.3 ± 0.6 kcal/mol
3. C=CC(N)Cl.OCCO; activation energy 74.6 ± 0.6 kcal/mol   ΔE = +19.4 ± 0.6 kcal/mol
4. C=CO[C@@H](C)[C@H](N)Cl.O; activation energy 77.7 ± 0.6 kcal/mol   ΔE = +11.2 ± 0.6 kcal/mol  (loss of water)
5. C/C(=C/N)OCCO.Cl; activation energy 79.5 ± 0.6 kcal/mol   ΔE = +16.6 ± 0.6 kcal/mol  (loss of hydrogen chloride)
6. C=O.CO[C@@H](C)[C@H](N)Cl; activation energy 104.8 ± 0.6 kcal/mol   ΔE = +21.8 ± 0.6 kcal/mol  (loss of formaldehyde)